Computed reactions, easiest found (gas phase, electronic energies; reactants and products apart; closed-shell steps only)

**COC(CF)CC(C)C**
1. CC(C)C/C=C/F.CO; activation energy 307 ± 3 kJ/mol; ΔE = 70 ± 3 kJ/mol  (loss of methanol)
2. C=CC.COC(C)CF; activation energy 399 ± 9 kJ/mol; ΔE = 101 ± 3 kJ/mol  (loss of propene)
3. COCC(CF)C(C)C; activation energy 451 ± 3 kJ/mol; ΔE = 9 ± 3 kJ/mol
4. CC[C@H](C)C[C@H](O)CF; activation energy 465 ± 3 kJ/mol; ΔE = -35 ± 3 kJ/mol

---

**C/N=C/CC(C)=C=COC**
1. CN[C@H]1C[C@@]1(C)C#COC; activation energy 215 ± 3 kJ/mol; ΔE = 94 ± 3 kJ/mol
2. C=C1CC(NC)/C1=C\OC; activation energy 216 ± 3 kJ/mol; ΔE = 1 ± 3 kJ/mol
3. C#CC(C)C/C=N/C.C=O; activation energy 226 ± 3 kJ/mol; ΔE = 56 ± 3 kJ/mol  (loss of formaldehyde)
4. C=N[C@H]1C[C@@]1(C)/C=C\OC; activation energy 232 ± 3 kJ/mol; ΔE = -9 ± 3 kJ/mol
5. CN/C=C\C(C)=C=COC; activation energy 268 ± 3 kJ/mol; ΔE = -7 ± 3 kJ/mol  ([1,3] hydrogen shift)

---

**C=CC1BC(Cl)=C1N**
1. C/C=C/BC(Cl)=C=N; activation energy 195 ± 2 kJ/mol; ΔE = 13 ± 2 kJ/mol

---

**CO[C@H](C)[C@@]1(N)[C@H](C)P1C**
1. CO[C@H](C)C(=N)[C@H](C)PC; activation energy 183 ± 9 kJ/mol; ΔE = -25 ± 3 kJ/mol
2. CCP(C)C(=N)C(C)OC; activation energy 383 ± 3 kJ/mol; ΔE = -12 ± 3 kJ/mol

---

**CN1CC(OCCl)N1**
1. C=NC.N=COCCl; activation energy 187 ± 9 kJ/mol; ΔE = -55 ± 2 kJ/mol  (retro-[2+2] cycloaddition)
2. CN(CC=O)NCCl; activation energy 310 ± 2 kJ/mol; ΔE = -62 ± 2 kJ/mol

---

**CO/N=C(/C)Br.O=C1OC=C2ONN12**
1. CONC(C)(Br)N1OC2=COC(=O)N21; activation energy 185 ± 4 kJ/mol; ΔE = -49 ± 4 kJ/mol  (addition)

---

**CC1=C(C(C)CF)CNNC1**
1. C=C(C)C(=C)C(C)CF.N=N; activation energy 203 ± 3 kJ/mol; ΔE = 122 ± 3 kJ/mol  (retro-[4+2] cycloaddition)
2. C=C(C)C1=C(C)CNNC1.F; activation energy 259 ± 3 kJ/mol; ΔE = 40 ± 3 kJ/mol  (loss of hydrogen fluoride)
3. C=C(CNN)C(=C)C(C)CF; activation energy 366 ± 3 kJ/mol; ΔE = 70 ± 3 kJ/mol

---

**B[C@]1(C)[C@H](Cl)CN1C**
1. CC1=[N+](C)CC(Cl)[BH2-]1; activation energy 68 ± 2 kJ/mol; ΔE = -142 ± 2 kJ/mol  ([1,2] shift of a group)
2. CC1=[N+](C)CC1[BH2-]Cl; activation energy 75 ± 2 kJ/mol; ΔE = -123 ± 3 kJ/mol
3. [BH3-]CC1=[N+](C)CC1Cl; activation energy 112 ± 2 kJ/mol; ΔE = 38 ± 2 kJ/mol